Computed reactions, easiest found (electronic energies, gas phase; reactants and products apart; closed-shell steps only)

reaction, barrier, reaction energy (kcal/mol)
B[Si@]1(C)CC[C@@H](O)[C@@]1(C)[SiH3]>>B[Si@](C)(CCC=O)[C@H](C)[SiH3]  78 ± 1  4 ± 1
B[Si@]1(C)CC[C@@H](O)[C@@]1(C)[SiH3]>>B[Si@](C)(CC)[C@](C)([SiH3])C=O  81 ± 1  2 ± 1
CCC(C)CNO>>CCC(C)C=N.O  60 ± 1  -26 ± 1
CCC(C)CNO>>C=C(C)CC.NO  75 ± 1  18 ± 1
CCC(C)CNO>>CCC(C)NCO  86 ± 1  -30 ± 1
N#CC1CN1.Oc1ccccc1>>N=C([C@H]1C=CC=CC1=O)[C@@H]1CN1  31 ± 1  8 ± 1
N#CC1CN1.Oc1ccccc1>>N#C[C@H]1CN1[C@@]1(O)C=CC=CC1  64 ± 1  11 ± 1
N#CC1CN1.Oc1ccccc1>>N#C[C@H]1CN1[C@H]1C=CC(O)=CC1  69 ± 1  14 ± 1
N#CC1CN1.Oc1ccccc1>>N#C[C@H]1N[C@H]1[C@@H]1C=CCC(O)=C1  72 ± 1  6 ± 1
N#CC1CN1.Oc1ccccc1>>N#C[C@]1([C@H]2C=CCC=C2O)CN1  81 ± 1  5 ± 1
C=CC(=C)OC.c1ccc(C2CN2)cc1>>COC1=CC[C@H]2C=CC([C@H]3CN3)=C[C@H]2C1  41 ± 1  -8 ± 1
C=CC1CN1.[N-]=[N+]=N>>C1NN=N[C@H]1[C@@H]1CN1  22 ± 1  -24 ± 1
C=CC1CN1.[N-]=[N+]=N>>C1N=NN[C@H]1[C@@H]1CN1  22 ± 1  -25 ± 1
C=CC1CN1.[N-]=[N+]=N>>C1N[C@H]1[C@H]1CN=NN1  23 ± 1  -25 ± 1
C=CC1CN1.[N-]=[N+]=N>>C1NN=N[C@H]1[C@H]1CN1  23 ± 1  -24 ± 1
C=CC1CN1.[N-]=[N+]=N>>C[C@H](N=[N+]=[N-])[C@H]1CN1  24 ± 1  -21 ± 1
C=CC1CN1.[N-]=[N+]=N>>[N-]=[N+]=NCCC1CN1  27 ± 1  -19 ± 1
C=CC1CN1.[N-]=[N+]=N>>C=CC([NH-])CN=[N+]=N  50 ± 1  44 ± 2
FC(F)(F)c1ccc(C2CN2)cc1>>C=[NH+][CH-]c1ccc(C(F)(F)F)cc1  40 ± 1  16 ± 1
FC(F)(F)c1ccc(C2CN2)cc1>>N=CCc1ccc(C(F)(F)F)cc1  56 ± 2  -15 ± 1
FC(F)(F)c1ccc(C2CN2)cc1>>N/C=C/c1ccc(C(F)(F)F)cc1  58 ± 2  -17 ± 1
FC(F)(F)c1ccc(C2CN2)cc1>>N/C=C\c1ccc(C(F)(F)F)cc1  59 ± 1  -18 ± 1
FC(F)(F)c1ccc(C2CN2)cc1>>FC(F)(F)c1ccc([C-]2C[NH2+]2)cc1  65 ± 1  47 ± 1
FC(F)(F)c1ccc(C2CN2)cc1>>C/N=C/c1ccc(C(F)(F)F)cc1  67 ± 1  -13 ± 1
FC(F)(F)c1ccc(C2CN2)cc1>>C=NCc1ccc(C(F)(F)F)cc1  71 ± 1  -6 ± 1
FC(F)(F)c1ccc(C2CN2)cc1>>N=C/C=C1/C=CC(C(F)(F)F)=CC1  73 ± 1  10 ± 1
FC(F)(F)c1ccc(C2CN2)cc1>>FC(F)(F)C12C=CC(=CCN1)C=C2  94 ± 2  58 ± 1
C/C(Cl)=C/[SiH3].NC1OC1=C=O>>C=C(Cl)[C@H]([SiH3])C(=O)[C@H]1O[C@@H]1N  37 ± 1  -47 ± 1
C=CO.FC(F)(F)OC1CN1>>C[C@H](O)N1C[C@@H]1OC(F)(F)F  53 ± 1  -24 ± 1
C=CO.FC(F)(F)OC1CN1>>C[C@H](O)[C@H]1N[C@H]1OC(F)(F)F  88 ± 1  -27 ± 1
C=CO.FC(F)(F)OC1CN1>>O[C@H](F)CC(F)(F)O[C@@H]1CN1  92 ± 1  -22 ± 1
C=CO.FC(F)(F)OC1CN1>>O[C@H](CC(F)(F)F)O[C@H]1CN1  93 ± 1  -24 ± 1
C=NC(Cl)(/N=C/C)C(=O)CC>>C#N.CC/N=C(\Cl)C(=O)CC  45 ± 1  0 ± 1
C=NC(Cl)(/N=C/C)C(=O)CC>>C/C=C1\OCNC1(Cl)/N=C/C  53 ± 1  -2 ± 1
C=NC(Cl)(/N=C/C)C(=O)CC>>C=[NH+]C(Cl)(/N=C/C)/C([O-])=C\C  54 ± 1  53 ± 1
C=NC(Cl)(/N=C/C)C(=O)CC>>C=CNC(Cl)(N=C)C(=O)CC  70 ± 1  3 ± 1
C=NC(Cl)(/N=C/C)C(=O)CC>>C=NC(Cl)(/N=C/C)/C(O)=C/C  77 ± 1  10 ± 1
O=CC1CN1.c1ccncc1>>C1=C[C@H]2N=C[C@@H]1[C@H]([C@@H]1CN1)O2  39 ± 1  16 ± 1
O=CC1CN1.c1ccncc1>>O=C[C@H]1CN1[C@H]1C=CN=CC1  64 ± 1  14 ± 1
O=CC1CN1.c1ccncc1>>O=C[C@]1([C@H]2C=CCC=N2)CN1  67 ± 1  6 ± 1
O=CC1CN1.c1ccncc1>>O=C[C@]1([C@H]2C=CCN=C2)CN1  70 ± 1  9 ± 1
O=CC1CN1.c1ccncc1>>O=C[C@H]1N[C@H]1[C@H]1C=CCN=C1  73 ± 1  9 ± 1
C1CN1.O=CO>>OC(O)N1CC1  34 ± 1  -3 ± 1
C1CN1.O=CO>>O.O=CN1CC1  39 ± 1  2 ± 1
C1CN1.O=CO>>CNCOC=O  57 ± 1  -26 ± 1
C1CN1.O=CO>>OC(O)C1CN1  79 ± 1  -7 ± 1
C=C(N)C(F)=C=C=NC>>C[N-]C1=C=C(F)C(=[NH2+])C1  30 ± 1  7 ± 1
C=C(N)C(F)=C=C=NC>>CN=C=C1CC(N)=C1F  38 ± 1  2 ± 1
C=C(N)C(F)=C=C=NC>>C=C([NH-])/C(F)=C/C#[N+]C  40 ± 1  33 ± 2
C=C(N)C(F)=C=C=NC>>CN1C#CC(F)=C(N)C1  58 ± 1  36 ± 1
C=C(N)C(F)=C=C=NC>>CC1=C=C(F)C(=[NH2+])C[N-]1  75 ± 1  4 ± 1
C=C(N)C(F)=C=C=NC>>C/N=C\C#CF.C=C=N  79 ± 1  48 ± 1